Calculated start, saddle point and product (gas phase, electronic energies; ±0.8 kcal/mol)

C[NH+](C)COC(=O)CCC(=O)O → CN(C)C/[O+]=C1/CCC(=O)O1.O (loss of water)

Start (Å)
C 2.284 0.415 0.936
C 0.793 0.361 0.979
O 0.037 1.298 0.969
O 0.315 -0.922 1.045
C -1.058 -1.008 1.277
C 2.787 1.558 0.066
C 2.602 1.342 -1.413
O 3.281 1.820 -2.270
O 1.536 0.535 -1.702
N -1.830 -0.481 0.104
C -3.288 -0.503 0.401
C -1.503 -1.203 -1.154
H 2.672 -0.551 0.621
H 2.610 0.574 1.967
H -1.520 0.494 0.023
H -1.355 -0.415 2.139
H -1.305 -2.057 1.401
H 2.265 2.480 0.324
H 3.846 1.729 0.231
H 1.524 0.478 -2.668
H -3.476 0.084 1.295
H -3.594 -1.535 0.551
H -3.819 -0.077 -0.443
H -2.040 -0.728 -1.969
H -1.820 -2.236 -1.046
H -0.433 -1.146 -1.321

Saddle point (Å), 36.7 kcal/mol above the start
C 2.245 0.368 1.062
C 0.766 0.357 1.334
O 0.108 1.374 1.282
O 0.259 -0.858 1.482
C -1.152 -0.913 1.195
C 2.574 1.664 0.331
C 1.443 2.224 -0.441
O 0.937 3.128 -0.893
O 0.742 0.590 -1.325
N -1.317 -0.775 -0.243
C -2.637 -0.208 -0.556
C -1.132 -2.073 -0.910
H 2.503 -0.503 0.468
H 2.802 0.320 1.996
H -0.098 0.150 -0.923
H -1.666 -0.107 1.710
H -1.474 -1.884 1.568
H 2.828 2.478 1.011
H 3.390 1.539 -0.381
H 0.540 0.812 -2.240
H -2.724 0.775 -0.102
H -3.448 -0.847 -0.197
H -2.731 -0.112 -1.636
H -1.166 -1.932 -1.987
H -1.915 -2.780 -0.624
H -0.163 -2.484 -0.639

Product (Å), 27.1 kcal/mol from the start
C 2.349 0.552 1.101
C 0.878 0.334 1.074
O 0.171 1.370 0.824
O 0.357 -0.790 1.307
C -1.146 -0.942 1.086
C 2.499 1.961 0.537
C 1.107 2.509 0.426
O 0.623 3.521 0.127
O 1.010 0.235 -1.543
N -1.414 -0.957 -0.293
C -2.571 -0.143 -0.681
C -1.448 -2.305 -0.864
H 2.834 -0.219 0.512
H 2.688 0.467 2.134
H 0.139 -0.172 -1.422
H -1.615 -0.108 1.595
H -1.314 -1.881 1.605
H 3.085 2.631 1.158
H 2.918 1.961 -0.466
H 1.288 0.016 -2.435
H -2.450 0.870 -0.304
H -3.512 -0.559 -0.311
H -2.618 -0.104 -1.766
H -1.472 -2.234 -1.949
H -2.326 -2.866 -0.533
H -0.548 -2.846 -0.576

Bond lengths, start to saddle to product (Å; atoms in order): C7-O9 1.37, 1.99, 3.01; N10-H15 1.03, 1.68, 2.07; O3-C7 3.50, 2.34, 1.53; O9-H15 3.51, 1.03, 0.97